Calculated relative energies of isomers, eV (gas phase, no zero-point energy; best shapes found)

C=C=CC(=C)/C(Br)=N/C#N < C#C/C=C(C)\C(Br)=N\C#N < CC(=C=NC#N)C=C=CBr < CC1=C(Br)N(C#N)C=C=C1 < C#C/C=C1/CC1(Br)N=C=N < C[C@]12C=C=C[C@@]1(Br)N2C#N
0.00, 0.08 ± 0.03, 0.66 ± 0.03, 0.79 ± 0.03, 1.39 ± 0.03, 2.53 ± 0.09